Calculated barriers (gas phase, no zero-point energy; relative to separate molecules; ±0.5 kcal/mol)

C(C[C:2]#[CH:3])=[O:1].[CH3:4][BH2:5] → C1=[O+:1][BH2-:5]/[C:2](=[CH:3]\[CH3:4])C1 (two become one): broken C4–B5; formed O1–B5, C2–B5, C3–C4; Ea = 15.9 kcal/mol

C#C[CH2:2][CH:1]=O.C[BH2:3] → C#C[CH2:2][BH:3]C.O=[CH2:1] (exchange): broken C1–C2, B3–H4; formed C1–H4, C2–B3; Ea = 32.2 kcal/mol

O=CC[C:1]#[CH:2].[CH3:3][BH2:4] → O=CC/[C:1](=[CH:2]\[BH2:4])[CH3:3] (two become one): broken C3–B4; formed C1–C3, C2–B4; Ea = 38.5 kcal/mol

C([CH:1]=[O:2])[C:3]#[CH:4].C[BH2:5] → C[BH:5][C:3]1=[CH:4][O:2][CH2:1]C1 (two become one): broken B5–H6; formed C1–H6, O2–C4, C3–B5; Ea = 45.3 kcal/mol

---

C[P:4](C)(C)=[CH2:3].N#CC[CH:1]=[O:2] → C[P:4]1(C)(C)[O:2][CH:1](CC#N)[CH2:3]1 ([2+2] cycloaddition): formed C1–C3, O2–P4; Ea = -7.7 kcal/mol

---

C[P:4](C)(C)=[CH2:3].[SiH3][CH:1]=[O:2] → C[P:4]1(C)(C)[O:2][CH:1]([SiH3])[CH2:3]1 ([2+2] cycloaddition): formed C1–C3, O2–P4; Ea = -9.8 kcal/mol